Computed barriers and reaction energies (gas phase, electronic energies; products apart; closed-shell steps only; machine-learned potential)

reactant: CN[Si:1](N)([OH:2])[CH:3](C)C
product: CN[Si:1](N)=[O:2].C[CH2:3]C
bonds: broken Si1–C3, O2–H4; formed C3–H4
barrier: 62.8 ± 0.6 kcal/mol
reaction energy: 30.4 ± 0.6 kcal/mol

reactant: CN[Si](O)([NH2:1])[CH:2](C)C
product: CN[Si](O)([NH3+:1])[C-:2](C)C
bonds: broken C2–H3; formed N1–H3
barrier: 72.8 ± 0.6 kcal/mol
reaction energy: 60.0 ± 0.6 kcal/mol

reactant: CN[Si:1](O)([NH2:2])[CH:3](C)C
product: CN[Si:1](O)=[NH:2].C[CH2:3]C
bonds: broken Si1–C3, N2–H4; formed C3–H4
barrier: 73.2 ± 0.6 kcal/mol
reaction energy: 45.1 ± 0.6 kcal/mol

reactant: C[NH:1][Si:2](N)(O)[CH:3](C)C
product: C/[N:1]=[Si:2](/N)O.C[CH2:3]C
bonds: broken N1–H4, Si2–C3; formed C3–H4
barrier: 77.1 ± 0.6 kcal/mol
reaction energy: 47.5 ± 0.6 kcal/mol

reactant: C[CH:3](C)[Si:2](N)(O)N[CH3:1]
product: C[CH2:3]C.N[Si:2]1(O)N[CH2:1]1
bonds: broken C1–H4, Si2–C3; formed C1–Si2, C3–H4
barrier: 89.4 ± 0.6 kcal/mol
reaction energy: 45.3 ± 0.6 kcal/mol

reactant: CC[C:1](OCCO)([OH:2])[N:3]=O
product: CC[C:1](OCCO)=[O:2].O=[NH:3]
bonds: broken C1–N3, O2–H4; formed N3–H4
barrier: 40.1 ± 0.7 kcal/mol
reaction energy: 4.2 ± 0.7 kcal/mol

reactant: CC[C:1](O)(N=[O:2])[O:3][CH2:4]CO
product: CC/[C:1](O)=N/[OH:2].OC[CH:4]=[O:3]
bonds: broken C1–O3, C4–H5; formed O2–H5
barrier: 46.6 ± 0.7 kcal/mol
reaction energy: -12.0 ± 0.7 kcal/mol

reactant: CC[C:1](N=O)([OH:2])[O:3]CCO
product: CC[C:1](N=O)=[O:2].OCC[OH:3]
bonds: broken C1–O3, O2–H4; formed O3–H4
barrier: 51.2 ± 0.7 kcal/mol
reaction energy: 16.6 ± 2.1 kcal/mol

reactant: OCCO[C:3](O)(N=[O:4])[CH2:2][CH3:1]
product: OCCO/[C:3](O)=N/[OH:4].[CH2:1]=[CH2:2]
bonds: broken C1–H5, C2–C3; formed O4–H5
barrier: 56.0 ± 0.7 kcal/mol
reaction energy: 6.6 ± 0.7 kcal/mol